Loss of hydrogen cyanide: 7 computed examples (gas phase, electronic energies; products apart; closed-shell steps only)

barrier, reaction energy in kcal/mol
- C=N[C@@]1(N=S)CO[C@H]1N=O → C#N.O=NC1OC/C1=N/S: 25 ± 2, -15 ± 2
- C/N=C(\C)C(C)(C=N)CF → C#N.CN/C(C)=C(/C)CF: 32 ± 1, 15 ± 1
- C#CC(=C)CN=C → C#CC(=C)C.C#N: 44 ± 1, -1 ± 1
- C=CC(N)(F)N=C → C#N.C/C=C(/N)F: 48 ± 1, 5 ± 1
- C=CC(N)(F)N=C → C#N.C/C=C(\N)F: 48 ± 1, 5 ± 1
- N#CC(=O)/C(C=N)=C/NCN → C#N.N#CC(O)=C=CNCN: 63 ± 1, 52 ± 1
- C=C(C=N)C(C)C → C#N.C=CC(C)C: 105 ± 2, 14 ± 1